[R]C=C with vinyl alcohol (addition): calculated barriers against R (gas phase, no zero-point energy; relative to separate molecules; lowest routes found)

R = cyclobutyl: C=CC1CCC1.C=CO → C=COC(C)C1CCC1

R,barrier / kJ/mol,reaction energy / kJ/mol
hydroxy,167 ± 1,-90 ± 1
methylthio,171 ± 2,-66 ± 2
cyclobutyl,198 ± 2,-74 ± 2
ethyl,201 ± 1,-80 ± 1
bromo,220 ± 2,-91 ± 2